Lowest calculated barriers found (electronic energies, gas phase; reactants and products apart; closed-shell steps only)

C=C(C)/C(N)=C(/C)[SiH3]

| product | barrier (kcal/mol) | reaction energy (kcal/mol) |
|---|---|---|
| CC1=C(N)C(C)([SiH3])C1 | 38.1 ± 0.6 | 7.0 ± 0.6 |
| CC1=C(N)C(C)[SiH2]C1 | 55.4 ± 0.6 | -21.3 ± 0.6 |
| C/C([SiH3])=C1\NC1(C)C | 71.0 ± 0.6 | 19.3 ± 0.6 |

CN1C[C@H]2CC(=O)S[C@]21F

| product | barrier (kcal/mol) | reaction energy (kcal/mol) |
|---|---|---|
| CN1CC(C(F)=S)CC1=O | 35.6 ± 0.7 | -13.2 ± 0.7 |
| CN1CC2=C1SC(=O)C2.F | 53.1 ± 0.7 | 36.1 ± 0.7 |

C#CC(O)BC.N=C1CCOS1

| product | barrier (kcal/mol) | reaction energy (kcal/mol) |
|---|---|---|
| CBC(O)=C=CC1(N)CCOS1 | 20.3 ± 0.8 | -27.1 ± 0.8 |

CC[C@H](OC)O[C@H](C)F

| product | barrier (kcal/mol) | reaction energy (kcal/mol) |
|---|---|---|
| C/C=C/OC.CC(O)F | 59.4 ± 0.6 | 19.4 ± 0.6 |
| C.CCC(=O)OC(C)F | 98.4 ± 0.7 | -16.4 ± 0.6 |

C/C(S)=[NH+]\C(C)(C)C

| product | barrier (kcal/mol) | reaction energy (kcal/mol) |
|---|---|---|
| C=C([SH2+])NC(C)(C)C | 72.9 ± 0.6 | 47.2 ± 0.6 |
| C=C(S)[NH2+]C(C)(C)C | 75.4 ± 0.6 | 15.9 ± 0.6 |

COC(=O)OC1=CNCCN1

| product | barrier (kcal/mol) | reaction energy (kcal/mol) |
|---|---|---|
| C=C.COC(=O)OC(=N)C=N | 58.1 ± 0.8 | 23.0 ± 0.8 |

CC(C)C(=O)SCO

| product | barrier (kcal/mol) | reaction energy (kcal/mol) |
|---|---|---|
| C=O.CC(C)C(O)=S | 25.1 ± 0.6 | 24.6 ± 0.6 |
| C=S.CC(C)C(=O)O | 52.2 ± 0.6 | 15.1 ± 0.6 |
| CC(C)C1(O)OCS1 | 60.2 ± 0.6 | 17.6 ± 0.6 |
| CC(C)=C=O.OCS | 69.3 ± 0.6 | 38.3 ± 0.6 |
| CC(C)=C(O)SCO | 72.8 ± 0.6 | 19.1 ± 0.6 |

CC1(N)CCCC=C1Cl

| product | barrier (kcal/mol) | reaction energy (kcal/mol) |
|---|---|---|
| CC1=C(Cl)C=CCC1.N | 56.7 ± 0.6 | 14.3 ± 0.6 |
| CC1=CCCC=C1Cl.N | 73.2 ± 0.6 | 15.2 ± 0.6 |
| CC1=C(Cl)C(N)CCC1 | 74.8 ± 2.1 | -0.2 ± 0.6 |
| C[C@]12CCCC[C@@]1(Cl)N2 | 80.8 ± 0.6 | 10.9 ± 0.6 |
| CCC/C=C(/Cl)C(C)=N | 104.6 ± 0.7 | 17.6 ± 0.6 |

C=C1CC(Br)C(=C)C1(C)C

| product | barrier (kcal/mol) | reaction energy (kcal/mol) |
|---|---|---|
| Br.C=C1C=CC(=C)C1(C)C | 45.1 ± 0.7 | 10.9 ± 0.8 |

CC(O)OCCl.S=C1CCCS1

| product | barrier (kcal/mol) | reaction energy (kcal/mol) |
|---|---|---|
| C[C@H](OCCl)O[C@]1(S)CCCS1 | 37.0 ± 0.9 | -2.5 ± 0.8 |
| C[C@H](OCCl)O[C@@]1(S)CCCS1 | 40.5 ± 0.8 | -1.2 ± 0.8 |
| C[C@H](O)O[C@H](Cl)[C@@]1(S)CCCS1 | 75.5 ± 0.8 | -11.9 ± 0.8 |

[BH3-]OC1=C/C(=[S+]/C)C(=O)O1

| product | barrier (kcal/mol) | reaction energy (kcal/mol) |
|---|---|---|
| BOC1C=C(SC)C(=O)O1 | 15.9 ± 0.7 | -29.9 ± 0.7 |
| BOC(=O)CC(=C=O)SC | 31.4 ± 0.7 | -18.8 ± 0.7 |

BCC(=C=CN)C#CO

| product | barrier (kcal/mol) | reaction energy (kcal/mol) |
|---|---|---|
| BCC1=C(C=N)C/1=C/O | 43.8 ± 0.6 | -2.8 ± 0.6 |
| BCC(=C=C=O)/C=C\N | 46.2 ± 0.6 | -36.9 ± 0.6 |
| BCC1=C(CN)C1=C=O | 46.5 ± 0.7 | 1.7 ± 0.6 |
| BCC(=C=CN)C=C=O | 59.4 ± 0.6 | -31.6 ± 0.6 |
| BC/C(C#CO)=C/C=N | 70.3 ± 0.7 | -20.6 ± 0.6 |